Calculated relative energies of isomers, kJ/mol (gas phase, no zero-point energy; best shapes found; ±2 kJ/mol)

NC(=O)CCCNBr  0
NC1(Br)CCCNO1  89
N=C(Br)CCCNO  148
N/C(Br)=C/CCNO  178

N[C@@]12C[C@@H](NC1=S)ON2  0
NC1(NO)CC=NC1=S  54
N[C@@]12C[C@@H](N=C1S)ON2  64
O[C@@H]1C[C@]2(N[NH2+]2)C([S-])=N1  97

O=N/C=C/C1=CCC1Cl  0
O/N=C1/C=C2[C@H](Cl)C[C@H]21  100
O=N[C@@H]1C=C2[C@H](Cl)C[C@H]21  156

CSC(=S)C(C)(O)F  0
CSC(C)(F)C(=O)S  15
COC(C)(F)C(=S)S  68
CS[C@@]1(S)O[C@]1(C)F  107
CS/C(OS)=C(\C)F  173

C/C=C\C=C\N(CCl)NC  0
C=NN(CCl)[C@@H]1CC[C@@H]1C  6
C[C@@H]1[C@H]2C[C@@H]1N(C)N2CCl  41
CNN(CCl)[C@@H]1C=C[C@@H]1C  61

CC(=O)[C@@H]1C[C@H](C)CO1  0
C=CCC(OC)C(C)=O  90
C=C1OCCCC1OC  93
C=CCC(OC)C(=C)O  132
C=CC/C(OC)=C(/C)O  136